Calculated relative energies of isomers, kcal/mol (gas phase, electronic energies; best shapes found; ±0.6 kcal/mol)

C=C/C(=C\CO)S(C)=O < C=CC(C1CO1)S(C)=O < C=C[CH-][S+](C)OCC=O < C=C[C-](C1CO1)[S+](C)O
0, 9, 22, 33

CCC1CC[SiH2]1 < CC/C=C/C[SiH3] < C/C=C/CC[SiH3] < CCCC1C[SiH2]1
0, 3, 4, 14

O=C(Br)C(Br)=C=S < O=C(Br)SC#CBr < O=C(C#CBr)SBr < S=C(Br)OC#CBr
0, 20, 22, 52

CC1=NC[C@H](N)[C@H]1F < C=C(N)C(F)C(C)=N < C=C(N)/C(F)=C(/C)N < C=C(N)C(F)C(=C)N < CC1=N[C@](C)(N)[C@H]1F
0, 8, 11, 13, 14

CN=C=C(O)CC(N)=S < CN(C#CO)CC(N)=S < C=C(N)S[N+](C)=C=C[O-] < C=C(N)SN(C)C#CO
0, 24, 36, 48

CCCC1C(=N)SCN1BO < C=NC(C=S)(CCC)B(N)O < C=NC(BO)(CCC)C(N)=S
0, 14, 30

CC(=O)C(C)=C=C[SiH2]Cl < CC(=O)C(C)(Cl)C1=C[SiH2]1 < C=C(O)C(C)(Cl)C1=C[SiH2]1
0, 45, 58

C/C=C(\[SiH3])C#N ≈ N#C/C=C/C[SiH3] < N=C=C/C=C\[SiH3] < N=C=CC1C[SiH2]1 < N=C=C=CC[SiH3]
0, 0, 25, 38, 40

C=CC(N)/C=N/CC < C/C=N/[C@H]1[C@H](C)[C@@H]1N < CC/N=C/[C@H]1N[C@@H]1C < C=C[C@H]1N[C@H]1NCC
0, 3, 5, 15

C=CC(C)S(C)=O < CS(=O)C1(C)CC1 < C=C[C-](C)[S+](C)O < C=CC(C)[S+]([CH2-])O
0, 4, 24, 29